[R]C1CCC(C#N)C1=O: calculated barriers for 5 substituents R (electronic energies, gas phase; closed-shell steps only; lowest routes found; ±0.03 eV)

R = allyl: C=CC[C@H]1CC[C@H](C#N)C1=O → C=CCCCCC(=C=O)C#N

R,barrier / eV,reaction energy / eV
trifluoromethyl,3.68,+0.70
H,3.60,+0.83
chloro,3.77,+0.73
allyl,3.49,+0.93
carboxymethyl,3.48,+0.98